Easiest reactions found, calculated (electronic energies, gas phase; relative to separate molecules; products apart, ions in contact; closed-shell steps only; machine-learned potential)

# C=C=CC(C)(CC)OCC
- C=C/C=C(/C)CC.CC=O: barrier 42 ± 1 kcal/mol; reaction energy -9 ± 1 kcal/mol  (loss of acetaldehyde)
- C=C/C=C(\C)CC.CC=O: barrier 43 ± 1 kcal/mol; reaction energy -9 ± 1 kcal/mol  (loss of acetaldehyde)
- C#C/C=C(/C)CC.CCO: barrier 66 ± 1 kcal/mol; reaction energy +15 ± 1 kcal/mol  (loss of ethanol)
- C=C=C/C(C)=C/C.CCO: barrier 67 ± 1 kcal/mol; reaction energy +14 ± 1 kcal/mol  (loss of ethanol)
- C=C=C=C(C)CC.CCO: barrier 67 ± 1 kcal/mol; reaction energy +23 ± 1 kcal/mol  (loss of ethanol)
- C=C(CC)OCC.C=C=C: barrier 89 ± 1 kcal/mol; reaction energy +21 ± 1 kcal/mol


# CC/C=N\PC(=O)C(C)C
- CC(C)C=O.CCC=[N+]=[P-]: barrier 39 ± 1 kcal/mol; reaction energy +32 ± 1 kcal/mol


# C#CC(=O)C=S.CC1=NC/1=N\CF
- C=C(C(=O)C=S)C1(/N=C/F)N=C1C: barrier 30 ± 1 kcal/mol; reaction energy -55 ± 1 kcal/mol  (addition)


# S=NC#CC1C=CCS1
- C1=NS[C@H]2CS[C@H]3C=1[C@H]32: barrier 21 ± 2 kcal/mol; reaction energy 0 ± 2 kcal/mol
- C1=[C-]C2SCC3C2[S+]3N=1: barrier 41 ± 2 kcal/mol; reaction energy +31 ± 2 kcal/mol
- [S-][N+]#C[C@H]1[C@@H]2C=CS[C@H]12: barrier 45 ± 2 kcal/mol; reaction energy -32 ± 2 kcal/mol
- S=N/C=C1/[C@@H]2C=CS[C@H]12: barrier 50 ± 2 kcal/mol; reaction energy -6 ± 2 kcal/mol
- [S-][N+]#C[C@H]1C2=CCS[C@H]21: barrier 63 ± 2 kcal/mol; reaction energy +5 ± 2 kcal/mol
- SN=C=C1C2=CCSC12: barrier 64 ± 2 kcal/mol; reaction energy +23 ± 2 kcal/mol


# CC(C=N)ON(C)C
- C=NC.CC(O)C=N: barrier 59 ± 1 kcal/mol; reaction energy -19 ± 1 kcal/mol
- CC=C=N.CN(C)O: barrier 83 ± 1 kcal/mol; reaction energy +24 ± 1 kcal/mol


# C/C(=C/[O-])C(=O)C#N
- C=C(C=O)C([O-])=C=N: barrier 72 ± 2 kcal/mol; reaction energy +52 ± 1 kcal/mol  ([1,5] hydrogen shift)
- [O-]/C=C1/C[NH+]=C=C1[O-]: barrier 96 ± 1 kcal/mol; reaction energy +49 ± 1 kcal/mol
- CC#N.O=C=C=C[O-]: barrier 119 ± 2 kcal/mol; reaction energy +25 ± 1 kcal/mol


# [O-]/C(F)=C1/CC(=[SH+])O1
- O=C(F)C1=CC(S)O1: barrier 19 ± 1 kcal/mol; reaction energy -34 ± 1 kcal/mol  ([1,2] hydrogen shift)
- O=C(F)C1C=C(S)O1: barrier 21 ± 1 kcal/mol; reaction energy -34 ± 1 kcal/mol  ([1,2] hydrogen shift)
- O=C(F)C1CC(=S)O1: barrier 34 ± 1 kcal/mol; reaction energy -54 ± 1 kcal/mol  ([1,4] hydrogen shift)


# C=NC1(OO)CC=C(F)SO1
- C=CC(F)=S.C=NC(=O)OO: barrier 30 ± 1 kcal/mol; reaction energy -10 ± 1 kcal/mol  (retro-[4+2] cycloaddition)
- C=C/C(F)=[S+]\OC(=O)N=C.[OH-]: barrier 43 ± 2 kcal/mol; reaction energy +19 ± 2 kcal/mol  (loss of hydroxide)
- C=NC1(OO)C=C[C-](F)[SH+]O1: barrier 50 ± 1 kcal/mol; reaction energy +44 ± 1 kcal/mol  (hydrogen shift)
- FC1=CCC2(NCOO2)OS1: barrier 56 ± 1 kcal/mol; reaction energy -14 ± 1 kcal/mol
- C=NC1=CC=C(F)SO1.OO: barrier 60 ± 1 kcal/mol; reaction energy +18 ± 1 kcal/mol
- C=N[C@]12C[C@H](OO1)[C@@H](F)SO2: barrier 61 ± 1 kcal/mol; reaction energy -12 ± 1 kcal/mol
- OO[C@]12C=C[C@](F)(CN1)SO2: barrier 64 ± 1 kcal/mol; reaction energy -9 ± 1 kcal/mol


# CCC(S)/C(C)=C/CN
- CC[C@H]1S[C@@]1(C)CCN: barrier 53 ± 1 kcal/mol; reaction energy -5 ± 1 kcal/mol
- C=CC(=C)C(S)CC.N: barrier 55 ± 1 kcal/mol; reaction energy +14 ± 1 kcal/mol  (loss of ammonia)
- C=C/C(C)=C(/S)CC.N: barrier 76 ± 1 kcal/mol; reaction energy +10 ± 1 kcal/mol  (loss of ammonia)
- C/C=C\CN.CCC=S: barrier 80 ± 1 kcal/mol; reaction energy +25 ± 1 kcal/mol
- C/C(C=S)=C\CN.CC: barrier 81 ± 1 kcal/mol; reaction energy +17 ± 1 kcal/mol  (loss of ethane)
- CC[C@H](S)[C@H](C)[C@H]1CN1: barrier 82 ± 1 kcal/mol; reaction energy +12 ± 1 kcal/mol


# CCC1SCNC1=O
- CCC1SCN=C1O: barrier 49 ± 1 kcal/mol; reaction energy +8 ± 1 kcal/mol  ([1,3] hydrogen shift)
- C=NC(=O)C(S)CC: barrier 66 ± 1 kcal/mol; reaction energy +24 ± 1 kcal/mol
- C/C=C/C(O)=[NH+]\C[S-]: barrier 67 ± 1 kcal/mol; reaction energy +53 ± 1 kcal/mol
- CCC1=C(O)NCS1: barrier 76 ± 1 kcal/mol; reaction energy +24 ± 1 kcal/mol  ([1,3] hydrogen shift)
- CCC(C=O)SC=N: barrier 89 ± 1 kcal/mol; reaction energy +27 ± 1 kcal/mol
- CC/C=C(\O)NC=S: barrier 95 ± 1 kcal/mol; reaction energy +23 ± 1 kcal/mol
- CCCSCN=C=O: barrier 95 ± 1 kcal/mol; reaction energy +13 ± 1 kcal/mol


# C=C/C(S)=C\C
- C/C=C1\SC1C: barrier 45 ± 1 kcal/mol; reaction energy +4 ± 1 kcal/mol
- CC1CC=C1S: barrier 46 ± 1 kcal/mol; reaction energy +8 ± 1 kcal/mol  (ring closure (ring of 4))
- C=CC(=S)CC: barrier 54 ± 1 kcal/mol; reaction energy -3 ± 1 kcal/mol  ([1,3] hydrogen shift)
- C=CC(=S)C=C.[H][H]: barrier 72 ± 1 kcal/mol; reaction energy +33 ± 1 kcal/mol  (loss of hydrogen)


# CC1(F)NCCC1=O
- C=C1NCCC1=O.F: barrier 39 ± 1 kcal/mol; reaction energy +16 ± 1 kcal/mol  (loss of hydrogen fluoride)
- CC1=NCCC1=O.F: barrier 41 ± 1 kcal/mol; reaction energy +8 ± 1 kcal/mol  (loss of hydrogen fluoride)
- CC1(F)[NH2+]CC=C1[O-]: barrier 65 ± 1 kcal/mol; reaction energy +43 ± 1 kcal/mol  (hydrogen shift)
- C=NC(C)(F)C(=C)O: barrier 68 ± 1 kcal/mol; reaction energy +25 ± 1 kcal/mol
- CC1(F)NCC=C1O: barrier 78 ± 1 kcal/mol; reaction energy +11 ± 1 kcal/mol  ([1,3] hydrogen shift)
- C=CC=O.CC(=N)F: barrier 87 ± 2 kcal/mol; reaction energy +30 ± 1 kcal/mol
- C[C@]1(F)N2CC[C@]21O: barrier 87 ± 1 kcal/mol; reaction energy +44 ± 1 kcal/mol
- C.O=C1CCN=C1F: barrier 109 ± 1 kcal/mol; reaction energy +19 ± 1 kcal/mol  (loss of methane)